[1,4] hydrogen shift, calculated reaction energy (gas phase, no zero-point energy; closed-shell steps only)

(reaction energy; eV)
O=C(CO)SCc1ccccc1 → OC/C(O)=[S+]/[CH-]c1ccccc1: 2.17 ± 0.04
CS(=O)(=O)CSC(=O)CS → CS(=O)([O-])=C/[S+]=C(\O)CS: 1.65 ± 0.03
FC1CCC1=C=C1CCCO1 → FC1CC/C1=C\[C-]1CCC=[O+]1: 1.03 ± 0.09
COC(=C=O)N=N → CO/C(=C\[O-])[N+]#N: -0.54 ± 0.02
C/C=C(/C=N/N)OS → CC/C(=C\N=[NH2+])O[S-]: 0.37 ± 0.03
CC(C)(C)[S+]=C=NCCC#N → CC(C)(C)S[C]/N=C\CC#[NH+]: 2.09 ± 0.03